Lowest calculated barriers found (electronic energies, gas phase; reactants and products apart; closed-shell steps only)

**C=COC(/C=C/Br)CCO**

| product | reaction energy (kcal/mol) | barrier (kcal/mol) |
|---|---|---|
| O=CCC(Br)/C=C/CCO | -18.8 ± 0.7 | 30.4 ± 0.7 |
| CC=O.OC/C=C\C=C\Br | 3.4 ± 0.7 | 45.8 ± 0.7 |
| C=CO.C=CO/C=C\CBr | 17.5 ± 0.7 | 60.9 ± 0.7 |
| C=CO[C@@H]1CCO[C@@H](Br)C1 | -19.8 ± 0.7 | 65.7 ± 0.7 |
| OCCC1=CC(Br)CCO1 | -31.4 ± 0.7 | 66.5 ± 0.7 |
| C=CO.OC/C=C/C=C/Br | 11.1 ± 0.7 | 68.1 ± 0.7 |
| Br/C=C/C1CCOCCO1 | -6.6 ± 0.7 | 74.2 ± 0.7 |

**CCC1CC=C(OC)OC1**

| product | reaction energy (kcal/mol) | barrier (kcal/mol) |
|---|---|---|
| CC[C@@H]1COC(=O)[C@@H](C)C1 | -30.1 ± 0.4 | 59.9 ± 2.0 |
| C=C(CC)CCC(=O)OC | -15.0 ± 0.4 | 63.6 ± 0.4 |
| CO[C@@]12CC[C@@H](CO1)[C@H]2C | -6.7 ± 0.4 | 88.9 ± 2.0 |
| CCC(C=O)C/C=C/OC | 9.5 ± 0.4 | 102.1 ± 0.5 |
| C=O.CCC1CC=COC1 | 16.7 ± 0.4 | 113.2 ± 0.5 |

**CB(N)NS.N=C(P)CPCl**

| product | reaction energy (kcal/mol) | barrier (kcal/mol) |
|---|---|---|
| CB(N)N(S)C(N)(P)CPCl | -10.6 ± 0.8 | 41.7 ± 0.8 |
| CB(N)NS[PH3]C(=N)CPCl | 14.5 ± 0.8 | 44.8 ± 0.8 |
| CB(NS)NC(N)(P)CPCl | -10.5 ± 0.8 | 55.9 ± 0.8 |

**C=C=C1NCCC(F)C1=S**

| product | reaction energy (kcal/mol) | barrier (kcal/mol) |
|---|---|---|
| C#CC1=C(S)C(F)CCN1 | -5.2 ± 0.7 | 28.4 ± 0.7 |
| C=CC1=NCCC(F)C1=S | -18.5 ± 0.7 | 49.4 ± 0.7 |
| C=C=C1N2CC[C@@H](F)[C@@]12S | 25.6 ± 0.7 | 59.7 ± 0.7 |
| C=CC1=[NH+]CCC(F)=C1[S-] | -4.4 ± 2.1 | 72.2 ± 0.7 |